Calculated reaction energies (gas phase, electronic energies; from a machine-learned potential, ±0.6 kcal/mol)

{"reactant": "CS(=O)CC(C)(N)[O-]", "reactions_kcal_mol": [{"product": "C=S([O-])CC(C)(N)O", "reaction_energy": 5, "type": "[1,5] hydrogen shift"}, {"product": "C/S([O-])=C/C(C)(N)O", "reaction_energy": 12, "type": "[1,3] hydrogen shift"}, {"product": "[CH2-]C(N)(O)CS(C)=O", "reaction_energy": 32, "type": "[1,3] hydrogen shift"}, {"product": "COC(C)(N)CS[O-]", "reaction_energy": -1, "type": "[1,4] shift of a group"}]}